Partners for CC#C/C=N/C: lowest calculated barriers found (gas phase, electronic energies; relative to separate molecules; machine-learned potential, ±0.6 kcal/mol)

| partner | products | barrier (kcal/mol) | reaction energy (kcal/mol) |
|---|---|---|---|
| hydroxyborane | BOC(C)=C=CNC | 28.4 | -9.3 |
| silane | CC=C=CN(C)[SiH3] | 29.1 | -36.1 |
| pyridine | C/N=C/C1=C(C)[C@@H]2C=C[C@H]1N=C2 | 34.4 | -15.2 |
| methanethiol | CNC=C=C(C)SC | 23.3 | -19.4 |
| ethanol | CCOC(C)=C=CNC | 32.0 | -14.4 |